Reactions found by calculation (electronic energies, gas phase; relative to the pair in contact; products in contact; ±0.6 kcal/mol)

C=C[O-:2].O=C(Cl)[CH2:1]Cl>>C=C[OH:2].[O-]/C(Cl)=[CH:1]\Cl
broken C1–H3; formed H3–O2
Ea = 2.2 kcal/mol   energy change -8.2 kcal/mol